Calculated reactions, lowest barriers found (gas phase, electronic energies; reactants and products apart)

reaction, barrier, reaction energy (kJ/mol)
C=NC(C)C(=O)CN>>CC1NCO/C1=C\N,205 ± 2,-6 ± 2
C=NC(C)C(=O)CN>>CC1NCNCC1=O,211 ± 2,-42 ± 2
C=NC(C)C(=O)CN>>C#N.C/C=C(/O)CN,220 ± 2,49 ± 2
C=NC(C)C(=O)CN>>C=[NH+]C(C)/C([O-])=C\N,226 ± 2,178 ± 2
C=NC(C)C(=O)CN>>CC1=NCOC1CN,236 ± 2,-34 ± 2
C=NC(C)C(=O)CN>>CC1(CN)C=NCO1,265 ± 2,-24 ± 2
C=NC(C)C(=O)CN>>C=N/C(C)=C(/O)CN,284 ± 2,10 ± 2
C=NC(C)C(=O)CN>>C=NC(C)/C(O)=C\N,293 ± 2,41 ± 2
C=NC(C)C(=O)CN>>CC1=C(CN)OCN1,307 ± 2,12 ± 2
CO[C@](C)(N)[C@H](C)[C@@H](C)CS>>CC(=N)[C@H](C)[C@@H](C)CS.CO,208 ± 3,50 ± 3
CO[C@](C)(N)[C@H](C)[C@@H](C)CS>>CO/C(C)=C(\C)C(C)CS.N,326 ± 3,73 ± 3
CO[C@](C)(N)[C@H](C)[C@@H](C)CS>>C=O.C[C-]([NH3+])[C@H](C)[C@@H](C)CS,366 ± 3,332 ± 3
CO[C@](C)(N)[C@H](C)[C@@H](C)CS>>C.C/C=C(\C)CS.CC(N)=O,368 ± 3,6 ± 3
CC(C)COC#CON>>C=C(C)C.NOC=C=O,132 ± 3,-77 ± 3
CC(C)COC#CON>>CC(C)/C=[O+]\[C-]=C\ON,215 ± 3,106 ± 3
CC(C)COC#CON>>CC(C)COC#C[NH2+][O-],291 ± 9,86 ± 3
CC1(C(=O)Cl)OC=NO1.OB1NC1F>>C[C@]1([C@@]2(Cl)OB(O)N[C@@H]2F)OC=NO1,79 ± 4,-355 ± 4
CC1(C(=O)Cl)OC=NO1.OB1NC1F>>C[C@]1(C(=O)N2B(O)[C@@H]2F)OC=NO1.Cl,217 ± 4,-33 ± 4